Calculated reactions, lowest barriers found (electronic energies, gas phase; products apart; closed-shell steps only; machine-learned potential, ±0.02 eV)

Start: CCCC(C)NNCO

| product | barrier (eV) | reaction energy (eV) | kind |
|---|---|---|---|
| C=O.CCCC(C)NN | 1.97 | 0.91 | loss of formaldehyde |
| C=NNC(C)CCC.O | 2.40 | 0.30 | loss of water |
| C/C=N\NCO.CCC | 4.49 | 0.45 |  |

Start: C=C1NCNC1[SiH3]

| product | barrier (eV) | reaction energy (eV) | kind |
|---|---|---|---|
| CC1=[NH+]CNC1[SiH2-] | 2.10 | 1.10 | [1,4] hydrogen shift |
| C=NC([SiH3])C(=C)N | 2.68 | 0.27 |  |
| C=NC(=C)C(N)[SiH3] | 2.70 | 0.57 |  |
| CC1=NCNC1[SiH3] | 2.86 | -0.40 | [1,3] hydrogen shift |
| C=NC([SiH3])C(C)=N | 2.97 | 0.14 |  |

Start: CC(=O)OC(C)(N)S

| product | barrier (eV) | reaction energy (eV) | kind |
|---|---|---|---|
| CC(=O)O.CC(N)=S | 0.68 | -0.06 | loss of acetic acid |
| CC(=N)S.CC(=O)O | 0.92 | 0.38 | loss of acetic acid |
| CC(=O)S.CC(N)=O | 1.62 | 0.06 |  |
| CC(=N)OC(C)=O.S | 1.88 | 0.57 | loss of hydrogen sulfide |